Computed reactions and their energies (gas phase, electronic energies; machine-learned potential, ±0.02 eV)

reaction, reaction energy (eV)
CC([O-])c1cccs1 -> CC(O)c1[c-]ccs1 | +0.58
CC([O-])c1cccs1 -> [CH2-]C(O)c1cccs1 | +1.17
CC([O-])c1cccs1 -> CC1O/C1=C\C=C/[S-] | +1.02
CC([O-])c1cccs1 -> C[C-](O)c1cccs1 | +0.67